Computed reactions, easiest found (electronic energies, gas phase; products apart; closed-shell steps only; ±0.6 kcal/mol)

{"reactant": "CS(=O)(=O)O/C=C/CO", "reactions_kcal_mol": [{"product": "C#CCO.CS(=O)(=O)O", "barrier": 55.1, "reaction_energy": 28.0}, {"product": "C=S(=O)(O)O/C=C/CO", "barrier": 70.7, "reaction_energy": 48.3, "type": "[1,3] hydrogen shift"}, {"product": "CS(=O)(O)=C(C=O)CO", "barrier": 78.9, "reaction_energy": 22.2}]}